Computed activation energies (gas phase, no zero-point energy; from a machine-learned potential, ±0.5 kcal/mol)

**CC#CNC(=S)NCN**
→ C=N.CC#CNC(=N)S: barrier 43.5 kcal/mol
→ CC=C=[NH+]/C([S-])=N/CN: barrier 49.8 kcal/mol
→ CC#CN.NCN=C=S: barrier 54.1 kcal/mol
→ CC1[C]NC(=S)NCN1: barrier 68.7 kcal/mol
→ C/C=C1/N=C(NCN)S1: barrier 77.3 kcal/mol


**NC(=S)NC1CC1**
→ N/C(S)=N\C1CC1: barrier 38.2 kcal/mol
→ N=C(S)NC1CC1: barrier 39.5 kcal/mol
→ [NH3+]/C([S-])=N/C1CC1: barrier 48.5 kcal/mol
→ N=C([S-])[NH2+]C1CC1: barrier 49.0 kcal/mol
→ CC/C=[NH+]/C(=N)[S-]: barrier 53.1 kcal/mol
→ C=CCSC(=N)N: barrier 53.4 kcal/mol
→ CCC1N=C(N)S1: barrier 76.3 kcal/mol
→ C1=CC1.N=C(N)S: barrier 76.7 kcal/mol
→ N=C(N)SC1CC1: barrier 78.1 kcal/mol